Substituent effects on [R]CC=N with phosphaethene (addition), calculated (electronic energies, gas phase; relative to separate molecules; lowest routes found)

R = trimethylsilyl: C=P.C[Si](C)(C)CC=N → CPN/C=C/[Si](C)(C)C

| R | barrier (kcal/mol) | reaction energy (kcal/mol) |
|---|---|---|
| trimethylsilyl | 16.0 ± 0.6 | -33.6 ± 0.6 |
| H | 16.8 ± 0.4 | -30.8 ± 0.3 |
| 4-pyridyl | 20.9 ± 0.8 | -35.8 ± 0.8 |
| hydroxy | 21.0 ± 0.4 | -27.7 ± 0.4 |
| chloromethyl | 21.2 ± 0.5 | -31.8 ± 0.5 |